Calculated reactions, lowest barriers found (gas phase, electronic energies; products apart; closed-shell steps only)

Reactions of C=NC(C)(Cl)C(=O)CC
- C=NC(=C)C(=O)CC.Cl: barrier 39.8 ± 0.6 kcal/mol, ΔE 19.1 ± 0.6 kcal/mol  (loss of hydrogen chloride)
- CCC1(C)OCN=C1Cl: barrier 65.6 ± 0.7 kcal/mol, ΔE -5.0 ± 0.6 kcal/mol
- C/N=C(\C)Cl.CC=C=O: barrier 72.6 ± 0.7 kcal/mol, ΔE 28.4 ± 0.6 kcal/mol
- C=NC(C)(Cl)/C(O)=C/C: barrier 76.0 ± 0.6 kcal/mol, ΔE 9.9 ± 0.6 kcal/mol  ([1,3] hydrogen shift)


Reactions of CC=C=CC(C)(C)C
- C/C=C\C1CC1(C)C: barrier 60.5 ± 2.0 kcal/mol, ΔE -4.0 ± 0.3 kcal/mol
- C#CCC.C=C(C)C: barrier 61.3 ± 0.3 kcal/mol, ΔE 25.4 ± 0.3 kcal/mol
- CC1C=CC(C)(C)C1: barrier 107.0 ± 0.3 kcal/mol, ΔE -26.6 ± 0.3 kcal/mol


Reactions of BrP1CCNC1
- C=CNCPBr: barrier 57.0 ± 0.5 kcal/mol, ΔE 22.3 ± 0.4 kcal/mol
- Br.C1=PCNC1: barrier 57.0 ± 0.4 kcal/mol, ΔE 40.3 ± 0.5 kcal/mol  (loss of hydrogen bromide)
- BrP1[CH-]C[NH2+]C1: barrier 58.2 ± 0.4 kcal/mol, ΔE 40.3 ± 0.5 kcal/mol  (hydrogen shift)
- C=NCP(C)Br: barrier 70.3 ± 0.5 kcal/mol, ΔE 13.4 ± 0.4 kcal/mol
- BrC1CNCP1: barrier 74.1 ± 0.4 kcal/mol, ΔE 22.3 ± 0.4 kcal/mol


Reactions of NNC(N)(F)CO
- F.N=C(CO)NN: barrier 29.2 ± 0.5 kcal/mol, ΔE 9.7 ± 0.5 kcal/mol  (loss of hydrogen fluoride)
- F.N/N=C(/N)CO: barrier 51.8 ± 0.5 kcal/mol, ΔE 8.2 ± 0.5 kcal/mol  (loss of hydrogen fluoride)


Reactions of C#CC(C)(S)ON=C
- C#CC(C)=S.C=[NH+][O-]: barrier 22.6 ± 0.6 kcal/mol, ΔE 21.9 ± 0.6 kcal/mol
- CC(S)=C=CCN=O: barrier 37.6 ± 0.6 kcal/mol, ΔE 2.2 ± 0.6 kcal/mol  ([3,3] sigmatropic shift)
- C#CC(C)=S.C=NO: barrier 45.2 ± 0.6 kcal/mol, ΔE 11.0 ± 0.6 kcal/mol
- C#CC(C)=S.CN=O: barrier 50.2 ± 0.7 kcal/mol, ΔE 23.9 ± 0.6 kcal/mol
- C#CC(C)(O)S.C#N: barrier 57.3 ± 0.6 kcal/mol, ΔE -26.2 ± 0.6 kcal/mol  (loss of hydrogen cyanide)
- C#CC(=C)S.CN=O: barrier 60.5 ± 0.6 kcal/mol, ΔE 27.7 ± 0.6 kcal/mol


Reactions of C[C@H]1NCC[C@@H](F)C1=O
- CC1NCC=CC1=O.F: barrier 63.5 ± 0.6 kcal/mol, ΔE 7.5 ± 0.6 kcal/mol  (loss of hydrogen fluoride)
- CC1=C(O)C(F)CCN1: barrier 76.0 ± 0.6 kcal/mol, ΔE 1.7 ± 0.6 kcal/mol  ([1,3] hydrogen shift)
- C=CC(=O)C(F)CCN: barrier 76.7 ± 0.6 kcal/mol, ΔE 14.9 ± 0.6 kcal/mol
- C=N[C@H](C)C(=O)[C@@H](C)F: barrier 113.2 ± 0.6 kcal/mol, ΔE 14.2 ± 0.6 kcal/mol